Computed barriers and reaction energies (gas phase, electronic energies; reactants and products apart; from a machine-learned potential)

C/C(=[CH:1]/O)[NH:2]O.C[C:3](CN1NS1)=[O:4]>>C/C([C@@H:1](O)[C@@:3](C)(CN1NS1)[OH:4])=[N:2]/O
broken N2–H5; formed C1–C3, H5–O4
activation energy 27 ± 1 kcal/mol   reaction energy -25 ± 1 kcal/mol

COC1(N)CN[SiH2][N:1]=C1[NH2:2]>>COC1(N)CN[SiH2][NH:1]C1=[NH:2]
broken N2–H3; formed N1–H3
activation energy 49 ± 1 kcal/mol   reaction energy 2 ± 1 kcal/mol

C[O:1][C:2]1([NH2:3])CN[SiH2]N=C1N>>C[OH:1].NC1=N[SiH2]NC[C:2]1=[NH:3]
broken O1–C2, N3–H4; formed O1–H4
activation energy 57 ± 1 kcal/mol   reaction energy 16 ± 1 kcal/mol

NC1=[N:4][SiH2]NC[C:3]1(N)[O:2][CH3:1]>>NC1=[C:3](N)CN[SiH2][NH:4]1.[CH2:1]=[O:2]
broken C1–H5, O2–C3; formed N4–H5
activation energy 58 ± 1 kcal/mol   reaction energy 26 ± 1 kcal/mol

C[O:1][C:2]1(N)C(N)=N[SiH2][NH:4][CH2:3]1>>C[OH:1].N/C(=N/[SiH2][N:4]=[CH2:3])[C:2]N
broken O1–C2, C2–C3, N4–H5; formed O1–H5
activation energy 78 ± 1 kcal/mol   reaction energy 69 ± 1 kcal/mol

O[C:2](N=[S:3])=[NH:1]>>O[C:2]12N=[S:3]1[NH:1]2
formed N1–S3, C2–S3
activation energy 26 ± 2 kcal/mol   reaction energy -6 ± 2 kcal/mol

S=NC(=[NH:1])[OH:2]>>S=NC([NH2:1])=[O:2]
broken O2–H3; formed N1–H3
activation energy 36 ± 2 kcal/mol   reaction energy -14 ± 2 kcal/mol

N=[C:1]([OH:2])[N:3]=S>>N=[C:1]=[O:2].S=[NH:3]
broken C1–N3, O2–H4; formed N3–H4
activation energy 38 ± 2 kcal/mol   reaction energy 1 ± 2 kcal/mol

N=[C:1](N=[S:3])[OH:2]>>N=[C:1]=N[S:3][OH:2]
broken C1–O2; formed O2–S3
activation energy 51 ± 2 kcal/mol   reaction energy -6 ± 2 kcal/mol

CCO[CH:2](/C(O)=[CH:1]/C)[CH2:3][OH:4]>>CCO/[CH:2]=C(/O)[CH2:1]C.[CH2:3]=[O:4]
broken C2–C3, O4–H5; formed C1–H5
activation energy 47 ± 1 kcal/mol   reaction energy 24 ± 1 kcal/mol

CCOC(C[OH:3])/[C:2](O)=[CH:1]/C>>CCO[C@@H]1C[O:3][C@@H:1](C)[C@@H:2]1O
broken O3–H4; formed C1–O3, C2–H4
activation energy 83 ± 1 kcal/mol   reaction energy -7 ± 1 kcal/mol

C/[CH:1]=[C:2](\O)C(CO)O[CH2:3]C>>C[CH2:1][C@:2]1(O)[C@@H](CO)O[C@H:3]1C
broken C3–H4; formed C1–H4, C2–C3
activation energy 98 ± 1 kcal/mol   reaction energy -3 ± 1 kcal/mol

C/C=C(\O)[CH:1](OCC)[CH2:2][OH:3]>>C/C=C(\O)[CH2:1]OCC.[CH2:2]=[O:3]
broken C1–C2, O3–H4; formed C1–H4
activation energy 100 ± 1 kcal/mol   reaction energy 20 ± 1 kcal/mol

C/C=[C:1](\[OH:2])[CH:3](CO)OCC>>CC=[C:1]=[O:2].CCO[CH2:3]CO
broken C1–C3, O2–H4; formed C3–H4
activation energy 105 ± 1 kcal/mol   reaction energy 19 ± 1 kcal/mol

C[C@@:1]1(N=[S:2])[C@H](N)[C@@H:3]1[OH:4]>>C/[C:1](=N\[SH:2])C(N)[CH:3]=[O:4]
broken C1–C3, O4–H5; formed S2–H5
activation energy 26 ± 2 kcal/mol   reaction energy -33 ± 2 kcal/mol

C/[C:1](OO)=[O+]\[BH3-:2]>>C[CH:1](OO)O[BH2:2]
broken B2–H3; formed C1–H3
activation energy 15 ± 1 kcal/mol   reaction energy -27 ± 1 kcal/mol